Computed reactions, easiest found (gas phase, electronic energies; reactants and products apart; from a machine-learned potential)

{
 "reactant": "CN1C(=S)[C@@H]2C[C@H]1O2",
 "reactions_kcal_mol": [
  {
   "product": "C[N+]1=CC[C@@H]2O[C@@]21[S-]",
   "reaction_energy": 14.3,
   "barrier": 29.4,
   "error": 0.6
  },
  {
   "product": "C/N=C1\\SC1CC=O",
   "reaction_energy": -6.3,
   "barrier": 42.6,
   "error": 0.6
  },
  {
   "product": "C=CC(=S)N(C)C=O",
   "reaction_energy": -26.0,
   "barrier": 45.9,
   "error": 2.1
  },
  {
   "product": "CN1C(S)=C2CC1O2",
   "reaction_energy": 67.2,
   "barrier": 74.0,
   "error": 0.6,
   "type": "[1,3] hydrogen shift"
  },
  {
   "product": "C=N[C@H]1C[C@@H](C=S)O1",
   "reaction_energy": 9.7,
   "barrier": 82.1,
   "error": 0.6
  }
 ]
}
{
 "reactant": "CC(=N)NC=O.CC(C)=NSN",
 "reactions_kcal_mol": [
  {
   "product": "CC(C)=NSNC(C)(N)NC=O",
   "reaction_energy": -14.0,
   "barrier": 35.3,
   "error": 0.8,
   "type": "addition"
  },
  {
   "product": "CC(=N)NC(O)NSN=C(C)C",
   "reaction_energy": -6.3,
   "barrier": 42.8,
   "error": 0.8,
   "type": "addition"
  },
  {
   "product": "CC(=N)NC(O)C/C(C)=N\\SN",
   "reaction_energy": -6.2,
   "barrier": 64.1,
   "error": 0.9,
   "type": "addition"
  }
 ]
}
{
 "reactant": "CN/C=C(/Cl)CNS",
 "reactions_kcal_mol": [
  {
   "product": "C=C(Cl)/C=N/C.NS",
   "reaction_energy": 14.1,
   "barrier": 39.2,
   "error": 0.6
  },
  {
   "product": "C/N=C/C(Cl)=C\\NS.[H][H]",
   "reaction_energy": 29.1,
   "barrier": 67.2,
   "error": 0.6,
   "type": "loss of hydrogen"
  },
  {
   "product": "CN/C=C(/Cl)C(N)S",
   "reaction_energy": -11.2,
   "barrier": 78.0,
   "error": 0.6
  }
 ]
}
{
 "reactant": "C/C=C(/N)SC(N)O",
 "reactions_kcal_mol": [
  {
   "product": "CCC(N)=S.NC=O",
   "reaction_energy": -15.7,
   "barrier": 18.7,
   "error": 0.6
  },
  {
   "product": "C/C=C(/N)S.N=CO",
   "reaction_energy": 11.1,
   "barrier": 37.5,
   "error": 0.6
  },
  {
   "product": "C/C=C(/N)SC=O.N",
   "reaction_energy": 6.0,
   "barrier": 41.4,
   "error": 0.6,
   "type": "loss of ammonia"
  },
  {
   "product": "C/C=C(/N)SC=N.O",
   "reaction_energy": 12.4,
   "barrier": 50.9,
   "error": 0.6,
   "type": "loss of water"
  }
 ]
}